Loss of formaldehyde, calculated reaction energy (electronic energies, gas phase; products apart; closed-shell steps only)

reaction energy in kJ/mol
CCN(C)COC(=O)OC → C=O.CCN(C)CO[C]O: 295 ± 3
N#CNOCO → C=O.N#CNO: 76 ± 2
C[C@@H](Cl)[C@@](C#CCl)(CO)CBr → C=O.CC(Cl)C(=C=CCl)CBr: 51 ± 3
COC/C=C(\C)C1CC1 → C=CC(C)C1CC1.C=O: 44 ± 2